[R]C(CCl)OC(C)=O (loss of ketene): calculated barriers for 5 substituents R (electronic energies, gas phase; products apart; closed-shell steps only; lowest routes found; ±2 kJ/mol)

R = fluoro: CC(=O)OC(F)CCl → C=C=O.OC(F)CCl

barrier relative to R = H, reaction energy (kJ/mol)
- carbamoyl  -32  154
- fluoro  -30  147
- chloro  -19  153
- methylthio  -7  157
- H  0  163
(R = H: 320 kJ/mol)